Lowest calculated barriers found (electronic energies, gas phase; reactants and products apart; closed-shell steps only)

CN(C)C.CSCC#N
1. CSCC(=N)CN(C)C; energy change -10.0 ± 0.6 kcal/mol, activation energy 91.3 ± 0.7 kcal/mol

* * *

BC.CCCC#N
1. CB/N=C\CCC; energy change -37.3 ± 0.5 kcal/mol, activation energy 5.4 ± 0.5 kcal/mol
2. CBC(C#N)CC.[H][H]; energy change 1.8 ± 0.5 kcal/mol, activation energy 26.8 ± 0.5 kcal/mol
3. CBCCCC#N.[H][H]; energy change 2.9 ± 0.5 kcal/mol, activation energy 28.3 ± 0.5 kcal/mol
4. BC(C)CC#N.C; energy change 0.8 ± 0.5 kcal/mol, activation energy 32.4 ± 0.5 kcal/mol
5. BC(C#N)CC.C; energy change -0.1 ± 0.5 kcal/mol, activation energy 32.5 ± 0.5 kcal/mol

* * *

Br.CCCC#N
1. CCCC(=N)Br; energy change -4.9 ± 0.5 kcal/mol, activation energy 28.6 ± 0.4 kcal/mol
2. CCC/C=N\Br; energy change 18.3 ± 0.5 kcal/mol, activation energy 76.3 ± 0.4 kcal/mol

* * *

C=C(C(=O)F)C(=S)OCC
1. C=C.C=C(C(=O)F)C(=O)S; energy change 16.8 ± 0.7 kcal/mol, activation energy 47.4 ± 0.7 kcal/mol
2. CC(=C=S)C(=O)F.CC=O; energy change 15.8 ± 0.7 kcal/mol, activation energy 57.7 ± 0.7 kcal/mol
3. C=C.C=C(C(=O)F)C(O)=S; energy change 19.8 ± 0.7 kcal/mol, activation energy 65.2 ± 0.7 kcal/mol
4. C/C(C(=O)F)=C1\OCCS1; energy change -13.9 ± 0.7 kcal/mol, activation energy 69.6 ± 2.1 kcal/mol
5. CCOC(=S)C1(F)CC1=O; energy change 42.5 ± 0.7 kcal/mol, activation energy 72.9 ± 0.7 kcal/mol
6. O=C(F)C1CCCOC1=S; energy change -11.4 ± 0.7 kcal/mol, activation energy 90.5 ± 0.7 kcal/mol